Calculated reactions, lowest barriers found (gas phase, electronic energies; products apart)

Reactant: C=C(CO)/C(=C\N)CC
Product: CC/C(C=N)=C(/C)CO
Reaction energy: 0.1 ± 0.6 kcal/mol
Barrier: 38.5 ± 0.6 kcal/mol

Reactant: C=C(CO)/C(=C\N)CC
Product: CCC1=C(CO)CC1N
Reaction energy: 12.0 ± 0.6 kcal/mol
Barrier: 56.6 ± 0.6 kcal/mol

Reactant: C=C(CO)/C(=C\N)CC
Product: C=C=C(CC)CN.C=O
Reaction energy: 39.4 ± 0.6 kcal/mol
Barrier: 63.1 ± 0.6 kcal/mol

Reactant: C=C(CO)/C(=C\N)CC
Product: CC/C(C=N)=C(\C)CO
Reaction energy: -1.6 ± 0.6 kcal/mol
Barrier: 64.5 ± 0.7 kcal/mol

Reactant: C=C(CO)/C(=C\N)CC
Product: CC[C@]1(C=N)C[C@@H]1CO
Reaction energy: 8.3 ± 0.6 kcal/mol
Barrier: 71.7 ± 2.1 kcal/mol

Reactant: C=C(CO)/C(=C\N)CC
Product: C=C(CO)C1(CN)CC1
Reaction energy: 12.1 ± 0.6 kcal/mol
Barrier: 79.7 ± 2.1 kcal/mol

Reactant: C=C(CO)/C(=C\N)CC
Product: C=C/C(=C\N)CC.C=O
Reaction energy: 21.1 ± 0.6 kcal/mol
Barrier: 92.8 ± 0.6 kcal/mol

Reactant: CC1(C)CC(S)O1
Product: CC(C)(O)CC=S
Reaction energy: -6.7 ± 0.5 kcal/mol
Barrier: 34.7 ± 0.5 kcal/mol

Reactant: CC1(C)CC(S)O1
Product: C=C(C)C.O=CS
Reaction energy: 4.9 ± 0.5 kcal/mol
Barrier: 52.5 ± 0.5 kcal/mol

Reactant: CC1(C)CC(S)O1
Product: C=CS.CC(C)=O
Reaction energy: 6.0 ± 0.5 kcal/mol
Barrier: 60.3 ± 0.5 kcal/mol

Reactant: CC1(C)CC(S)O1
Product: CC1(C)C=CO1.S
Reaction energy: 27.4 ± 0.5 kcal/mol
Barrier: 61.4 ± 0.5 kcal/mol

Reactant: CC1(C)CC(S)O1
Product: CC(C)(C)OC=S
Reaction energy: -9.5 ± 0.5 kcal/mol
Barrier: 71.2 ± 0.5 kcal/mol